Calculated reaction energies (electronic energies, gas phase; relative to separate molecules; products apart, ions in contact; closed-shell steps only; from a machine-learned potential, ±0.6 kcal/mol)

reactant: CC#CC1(N(C)F)CC1
product: C=NC1(C#CC)CC1.F
reaction energy: -31 kcal/mol

reactant: CC#CC1(N(C)F)CC1
product: CC#C/C(CCF)=N\C
reaction energy: -53 kcal/mol

reactant: CC#CC1(N(C)F)CC1
product: C=NF.CC=C=C1CC1
reaction energy: +27 kcal/mol

reactant: CC#CC1(N(C)F)CC1
product: C/C(F)=C1/N(C)C12CC2
reaction energy: -21 kcal/mol

reactant: CC#CC1(N(C)F)CC1
product: CC#CC1(NCF)CC1
reaction energy: -43 kcal/mol

reactant: CC#CC1(N(C)F)CC1
product: C=C=C=C(CC)N(C)F
reaction energy: +3 kcal/mol

reactant: CC1(CN)CO1.C[N+]12C=C1[CH-]2
product: C[N+]1=C[C@]2([CH-]1)CO[C@]2(C)CN
reaction energy: -83 kcal/mol

reactant: C1=N[C@H]2O[C@@H](C1)S2
product: O=C/N=C\CC=S
reaction energy: -7 kcal/mol

reactant: C1=N[C@H]2O[C@@H](C1)S2
product: O=CC/C=N\C=S
reaction energy: -5 kcal/mol

reactant: C#CC(=O)C(S)OC
product: C#C[C@]1(O)S[C@@H]1OC
reaction energy: +6 kcal/mol

reactant: C#CC(=O)C(S)OC
product: C=C=C=O.COC=S
reaction energy: +11 kcal/mol

reactant: C#CC(=O)C(S)OC
product: C#CC(=O)C=S.CO
reaction energy: +17 kcal/mol

reactant: C#CC(=O)C(S)OC
product: C=C1SC(OC)C1=O
reaction energy: -25 kcal/mol

reactant: C#CC(=O)C(S)OC
product: C#C/C(O)=C/S.C=O
reaction energy: +13 kcal/mol

reactant: C#CC(=O)C(S)OC
product: C#C.COC1SC1=O
reaction energy: +22 kcal/mol

reactant: C#CC(=O)C(S)OC
product: COC1C([O-])=C2C[S+]21
reaction energy: +28 kcal/mol

reactant: C#CC(=O)C(S)OC
product: C#C/C([O-])=C/[SH+]OC
reaction energy: +29 kcal/mol

reactant: C#CC(=O)C(S)OC
product: C#C/C(O)=C(/S)OC
reaction energy: +4 kcal/mol

reactant: CSN(C)/C=C\N
product: C/N=C/C=[NH2+].C[S-]
reaction energy: +25 kcal/mol

reactant: CSN(C)/C=C\N
product: C/N=C/C=N.CS
reaction energy: +6 kcal/mol

reactant: CSN(C)/C=C\N
product: C/N=C/CN.C=S
reaction energy: +17 kcal/mol

reactant: CC(C)[C@]1(C)SCN(C)[C@@H]1C
product: CC(C)[C@@H](C)[C@@H](C)N(C)C=S
reaction energy: 0 kcal/mol

reactant: CC(C)[C@]1(C)SCN(C)[C@@H]1C
product: [CH2-][S+]1N(C)C(C)C1(C)C(C)C
reaction energy: +54 kcal/mol

reactant: CC(C)[C@]1(C)SCN(C)[C@@H]1C
product: C=CN(C)CSC(C)C(C)C
reaction energy: +14 kcal/mol

reactant: C1=NC2=C(C1)S2.CC(=S)C(S)Cl
product: C=C(S[C@]12N=CC[C@H]1S2)[C@@H](S)Cl
reaction energy: -79 kcal/mol

reactant: C1=NC2=C(C1)S2.CC(=S)C(S)Cl
product: CC(=S)[C@H](Cl)S[C@H]1CC=NC1=S
reaction energy: -87 kcal/mol

reactant: CC1=C[SiH2]1.NC(F)CS
product: C/C=C/[SiH2]NC(F)CS
reaction energy: -53 kcal/mol

reactant: CC1=C[SiH2]1.NC(F)CS
product: C=C(C)[SiH2]NC(F)CS
reaction energy: -53 kcal/mol

reactant: CC/N=C/CN
product: CCNC1CN1
reaction energy: +17 kcal/mol

reactant: CC/N=C/CN
product: CC/N=[C-]/C[NH3+]
reaction energy: +66 kcal/mol

reactant: CC/N=C/CN
product: CCN/C=C/N
reaction energy: +5 kcal/mol

reactant: CC/N=C/CN
product: C=C/N=C/C.N
reaction energy: +11 kcal/mol

reactant: C=CC(C)BC.N/N=C1\C2=CC21
product: C=C[C@H](C)[C@@]1(BC)C=C/C1=N/N
reaction energy: -81 kcal/mol

reactant: C=CC(C)BC.N/N=C1\C2=CC21
product: C=CC(C)[BH-](C)/[NH+]=N\C1=CC=C1
reaction energy: -40 kcal/mol

reactant: C=CC(C)BC.N/N=C1\C2=CC21
product: C=C[C@H](C)B(C)[C@H]1C2=C(NN)[C@H]21
reaction energy: -36 kcal/mol

reactant: B1CC12CC2.C#CC12CN1C2
product: C#CC12BCN1C2.C=C1CC1
reaction energy: -22 kcal/mol

reactant: CC1=C(C)[C@]2(C)N[C@@H]2C1
product: C=C(C)/C(C)=C(/C)C=N
reaction energy: +4 kcal/mol

reactant: CC1=C(C)[C@]2(C)N[C@@H]2C1
product: CC1=C(C)[C-](C)[NH+]=CC1
reaction energy: +14 kcal/mol

reactant: CC1=C(C)[C@]2(C)N[C@@H]2C1
product: CC1=CC(N)C(C)=C1C
reaction energy: -11 kcal/mol

reactant: CC1=C(C)[C@]2(C)N[C@@H]2C1
product: CC1=C(C)C(C)(N)C=C1
reaction energy: -10 kcal/mol

reactant: CC1=C(C)[C@]2(C)N[C@@H]2C1
product: CC1=C(C)C(C)C=CN1
reaction energy: -13 kcal/mol

reactant: CC1=C(C)[C@]2(C)N[C@@H]2C1
product: C[C@H]1[C@@]2(C)[C@H]3C[C@]1(C)N32
reaction energy: +24 kcal/mol